Easiest reactions found, calculated (gas phase, electronic energies; products apart; closed-shell steps only; machine-learned potential)

{"reactant": "CC(=O)C(C)(F)CN(C)C[SiH3]", "reactions_kcal_mol": [{"product": "C[C@H]1O[SiH2]CN(C)C[C@@]1(C)F", "barrier": 52.7, "reaction_energy": -32.1, "error": 0.8}, {"product": "CC(=O)C(C)(F)C[NH+](C)C[SiH2-]", "barrier": 56.7, "reaction_energy": 44.8, "error": 0.8, "type": "[1,3] hydrogen shift"}, {"product": "C=C(O)C(C)(F)CN(C)C[SiH3]", "barrier": 74.2, "reaction_energy": 15.5, "error": 0.8, "type": "[1,3] hydrogen shift"}]}
{"reactant": "CNCN(CCO)OC", "reactions_kcal_mol": [{"product": "CN/C=N/CCO.CO", "barrier": 57.6, "reaction_energy": -30.9, "error": 0.7, "type": "loss of methanol"}, {"product": "C=O.CNCNCCO", "barrier": 58.4, "reaction_energy": -17.9, "error": 2.1, "type": "loss of formaldehyde"}, {"product": "CNC/N=C\\CO.CO", "barrier": 59.5, "reaction_energy": -13.8, "error": 0.6, "type": "loss of methanol"}]}